Calculated relative energies of isomers, eV (electronic energies, gas phase; best shapes found; machine-learned potential, ±0.03 eV)

| isomer | energy |
|---|---|
| CC1=C/C(=N/N)OCN1 | 0.00 |
| CC(=C=CNN)NC=O | 0.97 |
| CC1=C=C(NN)OCN1 | 2.05 |

| isomer | energy |
|---|---|
| C/N=C(/C)C#CC(C)Cl | 0.00 |
| C=C(C#CC(C)Cl)NC | 0.20 |
| CNC(C)=C=C=C(C)Cl | 0.34 |
| CNC(C)=C=C1CC1Cl | 1.03 |